Calculated reaction energies (electronic energies, gas phase; reactants and products apart; closed-shell steps only; from a machine-learned potential)

O=C1CC[CH:2]=N/C1=N\N=[CH2:1]>>O=C1CC[CH:2]2N=C1N=N[CH2:1]2
formed C1–C2
energy change 41.3 ± 0.7 kcal/mol

C=N/N=C1\N=CC[CH2:1]C1=[O:2]>>C=N/N=C1\N=CC[CH:1]=C1[OH:2]
broken C1–H3; formed O2–H3
energy change -2.8 ± 0.7 kcal/mol

C=N/[N:1]=C1\N=C[CH2:2]CC1=O>>C=N[NH:1]C1=NC=[CH:2]CC1=O
broken C2–H3; formed N1–H3
energy change -7.3 ± 0.7 kcal/mol

C=N/N=C1\N=[CH:1]C[CH2:2]C1=O>>C=[N+]=NC1=N[CH2:1]C[CH:2]=C1[O-]
broken C2–H3; formed C1–H3
energy change 50.2 ± 2.1 kcal/mol

C=N/N=C1\N=C[CH2:1][CH2:2][C:3]1=O>>C=N/N=C(\N=C/[CH:1]=[CH2:2])[CH:3]=O
broken C1–H4, C2–C3; formed C3–H4
energy change 18.9 ± 0.7 kcal/mol

O=C1CC[CH:2]=N/C1=N\N=[CH2:1]>>O=C1CC[CH2:2]N=C1[N-][N+]#[CH:1]
broken C1–H3; formed C2–H3
energy change 20.6 ± 0.7 kcal/mol

C=C(C(O)P)[SH:3].OB1[NH:1][CH:2]1F>>C=C([C@@H](O)P)[S:3][C@@H:2](F)B(O)[NH2:1]
broken N1–C2, S3–H4; formed N1–H4, C2–S3
energy change -54.1 ± 0.8 kcal/mol

OB1C(F)[NH:1]1.OC(P)[C:3](S)=[CH2:2]>>OB1[C@H](F)[N:1]1[C@@:3](S)([C@@H](O)P)[CH3:2]
broken N1–H4; formed N1–C3, H4–C2
energy change -23.0 ± 0.8 kcal/mol

FC1NB1[OH:1].OC(P)[C:3](S)=[CH2:2]>>O[C@H](P)[C@@H:3](S)[CH2:2][O:1]B1N[C@@H]1F
broken O1–H4; formed O1–C2, H4–C3
energy change -11.6 ± 0.8 kcal/mol

OB1C(F)[NH:1]1.OC(P)[C:3](S)=[CH2:2]>>OB1[C@H](F)[N:1]1[CH2:2][C@H:3](S)[C@@H](O)P
broken N1–H4; formed N1–C2, H4–C3
energy change -20.0 ± 0.8 kcal/mol

OB1C(F)[NH:1]1.OC(P)[C:3](S)=[CH2:2]>>OB1[C@@H](F)[N:1]1[CH2:2][C@H:3](S)[C@H](O)P
broken N1–H4; formed N1–C2, H4–C3
energy change -19.8 ± 0.8 kcal/mol

C[N:3]([CH2:2]C(N)=[CH2:1])[CH3:4]>>C[N:3]=[CH2:4].NC([CH3:1])=[CH2:2]
broken C2–N3, C4–H5; formed C1–H5
energy change 15.8 ± 0.5 kcal/mol

CN(C)CC(=[CH2:1])[NH2:2]>>CN(C)CC([CH3:1])=[NH:2]
broken N2–H3; formed C1–H3
energy change -2.4 ± 0.5 kcal/mol

CN(C)CC(=[CH2:1])[NH2:2]>>CN(C)CC(=[CH-:1])[NH3+:2]
broken C1–H3; formed N2–H3
energy change 68.1 ± 0.5 kcal/mol

C=C([NH2:1])[CH2:2]N(C)C>>C=C([NH3+:1])[CH-:2]N(C)C
broken C2–H3; formed N1–H3
energy change 59.5 ± 0.5 kcal/mol

C=[C:1]([NH2:2])[CH2:3][N:4](C)C>>C=[C:1]=[NH:2].C[NH+:4](C)[CH2-:3]
broken C1–C3, N2–H5; formed N4–H5
energy change 101.0 ± 0.5 kcal/mol

CN/[CH:1]=[CH:2]\CC[SH:3]>>CN[CH:1]1[CH2:2]CC[S:3]1
broken S3–H4; formed C1–S3, C2–H4
energy change -14.7 ± 0.5 kcal/mol

CN/[CH:1]=C\[CH2:2][CH2:3][SH:4]>>CN[CH2:1]C=[CH2:2].[CH2:3]=[S:4]
broken C2–C3, S4–H5; formed C1–H5
energy change 34.0 ± 0.5 kcal/mol

CN/[CH:1]=[CH:2]\CC[SH:3]>>CN[CH2:1][CH:2]1CC[S:3]1
broken S3–H4; formed C1–H4, C2–S3
energy change 1.9 ± 0.5 kcal/mol

CN/C=C\[CH2:1][CH2:2][SH:3]>>CN/C=C\[CH:1]=[CH2:2].[SH2:3]
broken C1–H4, C2–S3; formed S3–H4
energy change 18.0 ± 0.5 kcal/mol